[1,5] shift of a group: 12 computed examples (gas phase, electronic energies; closed-shell steps only; machine-learned potential)

reaction energy, barrier in kJ/mol
FCC1CC/C1=N\C(=S)S | FC/C=C1\CCSC(S)=N1 | -67 ± 3 | 248 ± 9
C#CCc1ccc([SiH3])s1 | C#CC1([SiH3])C=CC(=C)S1 | 80 ± 3 | 398 ± 3
C=C(C#N)C(Br)=C=CC | C#C/C(Br)=C(/C#N)CC | 10 ± 3 | 349 ± 3
C1=NCSC(C2CC2)=C1 | C1=CN2CCC=C1SC2 | 100 ± 3 | 324 ± 3
C[C@H]1C(F)=NN=C2C[C@H]21 | C[C@@]12C[C@H]1C=C(F)N=N2 | 137 ± 3 | 335 ± 3
FCC1CC/C1=N\C(=S)S | FC/C=C1/CCSC(S)=N1 | -75 ± 3 | 235 ± 9
N#CCc1ccc(C(=O)O)s1 | C=C1C=CC(C#N)(C(=O)O)S1 | 107 ± 3 | 412 ± 3
C=C/C(=C1/CS1)N(C)CC | C=C1SCC=C1N(C)CC | -118 ± 3 | 110 ± 9
COc1ccc(C(F)(F)F)s1 | COC1(F)C=CC(=C(F)F)S1 | 106 ± 3 | 329 ± 3
CCC#C/N=N\C(Cl)CCN | CCC(Cl)=C=N/N=C/CCN | -70 ± 3 | 157 ± 3
C=C(N)/N=C(/F)N(C)N | C/N=C(F)/N=C(/N)CN | -139 ± 3 | 229 ± 9
FCC1CC/C1=N\C(=S)S | C=C1N=C(S)SCC1CF | -75 ± 3 | 221 ± 3